Calculated reactions and barriers (electronic energies, gas phase; products apart; from a machine-learned potential)

NC[CH:1]1C=C[O:2][CH2:3][NH:4]1>>NC/[CH:1]=C/C=[O:2].[CH2:3]=[NH:4]
broken C1–N4, O2–C3
barrier 37.4 ± 0.6 kcal/mol, ΔE +24.5 ± 0.6 kcal/mol

NCC1[CH:1]=C[O:2][CH2:3][NH:4]1>>NCC([CH2:1]C=[O:2])[N:4]=[CH2:3]
broken O2–C3, N4–H5; formed C1–H5
barrier 52.1 ± 0.6 kcal/mol, ΔE +4.1 ± 0.6 kcal/mol

C1NC(C[NH2:1])[CH:2]=[CH:3]O1>>C1N[C@@H]2C[NH:1][C@H:3](O1)[CH2:2]2
broken N1–H4; formed N1–C3, C2–H4
barrier 77.2 ± 2.1 kcal/mol, ΔE -8.4 ± 0.6 kcal/mol

N[CH2:1][CH:2]1C=COC[NH:3]1>>C1=C[CH:2]=[N:3]CO1.N[CH3:1]
broken C1–C2, N3–H4; formed C1–H4
barrier 101.8 ± 0.6 kcal/mol, ΔE +19.4 ± 0.6 kcal/mol